Computed reactions, easiest found (electronic energies, gas phase; reactants and products apart; ±0.6 kcal/mol)

Reactions of C=C=C(C)OC[SiH2]Br

| product | barrier (kcal/mol) | reaction energy (kcal/mol) |
|---|---|---|
| C=C1[SiH2]COC1(C)Br | 23 | -3 |
| C=C[C-](C)/[O+]=C/[SiH2]Br | 39 | 18 |
| C=C=C(C)O[SiH2]CBr | 46 | -8 |
| CC#CC.O=C[SiH2]Br | 47 | 11 |
| C=C[C@]1(C)OC[Si@@H]1Br | 59 | -16 |

---

Reactions of C/C(Cl)=C/NO.O=Cc1ccon1

| product | barrier (kcal/mol) | reaction energy (kcal/mol) |
|---|---|---|
| C[C@](Cl)(/C=N/O)[C@H](O)c1ccon1 | 15 | -26 |
| C[C@](Cl)(/C=N\O)[C@@H]1CC(C=O)=NO1 | 43 | -16 |
| C[C@](Cl)(/C=N/O)[C@H]1CON=C1C=O | 44 | -16 |